Calculated reactions, lowest barriers found (gas phase, no zero-point energy; reactants and products apart; from a machine-learned potential, ±0.5 kcal/mol)

From BC.N#CCCCl
- CBN=CCCCl: ΔE -39.1 kcal/mol, activation energy 5.2 kcal/mol  (addition)
- CB/N=C\CCCl: ΔE -38.3 kcal/mol, activation energy 5.2 kcal/mol  (addition)
- CBC(Cl)CC#N.[H][H]: ΔE +0.4 kcal/mol, activation energy 24.9 kcal/mol
- BC(C#N)CCl.C: ΔE -0.3 kcal/mol, activation energy 32.5 kcal/mol
- BC(Cl)CC#N.C: ΔE +0.8 kcal/mol, activation energy 32.6 kcal/mol
- CBCl.CCC#N: ΔE -41.6 kcal/mol, activation energy 50.4 kcal/mol
- C=CC#[N+][BH2-]C.Cl: ΔE +2.4 kcal/mol, activation energy 61.1 kcal/mol